Isomers by computed energy, kcal/mol (electronic energies, gas phase; best shapes found; machine-learned potential)

C=C=CC=C(Cl)Cl  0.0
ClC=C=C/C=C\Cl  0.1 ± 0.5
ClC=C=C/C=C/Cl  0.8 ± 0.5
C#C/C=C\C(Cl)Cl  2.2 ± 0.5
C#CC(Cl)/C=C\Cl  6.3 ± 0.5
Cl[C@H]1C=C=C[C@@H]1Cl  34.7 ± 2.1

O=C/C(S)=C(\O)C=S  0.0
O=C(C=S)/C(S)=C/O  7.0 ± 0.6
OC1O/C(=C/S)C1=S  19.9 ± 0.6
OC1OC(C=S)=C1S  25.7 ± 0.6

CSCC=N  0.0
CS/C=C/N  1.6 ± 0.3
NC1CSC1  1.9 ± 0.3
CSC1CN1  16.9 ± 0.3

CC(=O)NCC=N  0.0
CC1=NCC(N)O1  0.9 ± 0.5
CC1(O)N=CCN1  9.7 ± 0.5
CC1(O)NC=CN1  13.0 ± 0.5
C/C(O)=N\CC=N  14.8 ± 0.5
C=C1NCC(N)O1  16.1 ± 0.5
C=C(O)NCC=N  27.4 ± 0.5
C=CNOC(C)=N  54.9 ± 0.5